Calculated reaction energies (electronic energies, gas phase; reactants and products apart; machine-learned potential, ±3 kJ/mol)

N[C:3]1([N:2]=[CH2:1])CSCC1=[O:4]>>N[C:3]1=C([OH:4])CSC1.[CH:1]#[N:2]
broken C1-H5, N2-C3; formed O4-H5
energy change 42 kJ/mol

C=[N:1]C1(N)CS[CH2:2]C1=O>>C=[NH+:1]C1(N)CS[CH:2]=C1[O-]
broken C2-H3; formed N1-H3
energy change 130 kJ/mol

C=[N:1][C:2]1([NH2:3])CSCC1=O>>C=[NH:1].O=C1CSC[C:2]1=[NH:3]
broken N1-C2, N3-H4; formed N1-H4
energy change 80 kJ/mol

C=NC1(N)CS[CH2:1]C1=[O:2]>>C=NC1(N)CS[CH:1]=C1[OH:2]
broken C1-H3; formed O2-H3
energy change 25 kJ/mol

C=N[C:1]1([NH2:2])C(=O)CS[CH2:3]1>>C=N[C:1](C(=O)CS[CH3:3])=[NH:2]
broken C1-C3, N2-H4; formed C3-H4
energy change 52 kJ/mol

OC12C(=[N:5]1)[CH2:4]2.[OH+]=[C:1]1[CH:2]2C[BH-:3]12>>O[C@@]12C(=[CH:4]1)[N:5]2[C@@H:2]1C[BH:3][C@H:1]1O
broken C2-B3, C4-H6; formed C1-H6, C2-N5
energy change 29 kJ/mol